Computed reactions, easiest found (gas phase, no zero-point energy; reactants and products apart; machine-learned potential)

# COC1(N)CN=C(F)S1

| product | barrier (kcal/mol) | reaction energy (kcal/mol) | kind |
|---|---|---|---|
| COC(=[NH2+])C/N=C(/F)[S-] | 22 ± 1 | 13 ± 1 | ring opening |
| COC(=N)C/N=C(/F)S | 30 ± 1 | 5 ± 1 |  |
| CO.N=C1CN=C(F)S1 | 55 ± 1 | 13 ± 1 | loss of methanol |
| COc1cnc(F)s1.N | 70 ± 1 | 11 ± 1 | loss of ammonia |

---

# CSC1=CCC1CCl

| product | barrier (kcal/mol) | reaction energy (kcal/mol) | kind |
|---|---|---|---|
| C=C/C(=C/CCl)SC | 36 ± 1 | -5 ± 1 | ring opening |
| C=C/C(=C\CCl)SC | 39 ± 1 | -4 ± 1 | ring opening |
| C=C1CC=C1SC.Cl | 63 ± 1 | 18 ± 1 | loss of hydrogen chloride |
| CS[C@@]12C[C@@H]1[C@H]2CCl | 81 ± 1 | 19 ± 1 |  |
| CCl.CSC1=CC=C1 | 100 ± 2 | 61 ± 1 | loss of chloromethane |

---

# C#CNCN.C=NC1NN1C

| product | barrier (kcal/mol) | reaction energy (kcal/mol) | kind |
|---|---|---|---|
| C=C(C/N=C1/NN1C)NCN | 37 ± 1 | -42 ± 1 | addition |